Calculated relative energies of isomers, kcal/mol (electronic energies, gas phase; best shapes found; machine-learned potential, ±0.6 kcal/mol)

isomer,energy
O=C(F)SCCCCl,0
O=C(Cl)SCCCF,7
C[C@@H]1CO[C@](F)(Cl)S1,16
FC1(Cl)OCCCS1,17
FC(=S)OCCCCl,21
FCCCOC(=S)Cl,25
C=CCSC(O)(F)Cl,28
C=CCOC(F)(S)Cl,39